Calculated start, saddle point and product (electronic energies, gas phase; from a machine-learned potential, ±0.7 kcal/mol)

CS[C@@]1(N)NOC[C@@H](F)S1 → CS/C(N)=N/OCC(F)S

Reactant (Å):
C 0.0 -3.1 -0.6
S 1.1 -1.8 -1.0
C 0.1 -0.4 -0.5
N -1.2 -0.4 -1.0
N 0.0 -0.4 1.0
O -0.6 0.8 1.5
C 0.1 1.9 1.3
C 0.2 2.3 -0.1
F 1.0 3.5 -0.2
S 1.1 1.1 -1.1
H 0.5 -4.0 -1.0
H -0.0 -3.2 0.5
H -0.9 -2.9 -1.0
H -1.3 -0.1 -2.0
H -1.9 0.1 -0.4
H 1.0 -0.4 1.3
H 1.1 1.8 1.7
H -0.4 2.7 1.9
H -0.7 2.5 -0.6

Transition state (Å), 27.1 kcal/mol above it:
C -0.3 -3.3 -0.8
S 0.7 -1.8 -1.1
C -0.3 -0.7 -0.3
N -1.5 -0.4 -0.7
N 0.1 -0.2 0.9
O -0.5 0.9 1.4
C 0.3 2.1 1.3
C 0.8 2.4 -0.1
F 1.3 3.7 0.1
S 1.9 1.3 -0.8
H 0.3 -4.1 -1.3
H -0.3 -3.5 0.3
H -1.3 -3.3 -1.2
H -1.8 -0.6 -1.6
H -2.0 0.4 -0.2
H 1.2 -0.1 0.8
H 1.2 1.9 2.0
H -0.4 2.8 1.7
H -0.1 2.6 -0.7

Product (Å), at -4.0 kcal/mol:
C -0.6 -3.6 -0.1
S 0.4 -2.4 -1.1
C -0.4 -0.9 -0.6
N -1.7 -0.7 -1.1
N 0.2 -0.2 0.2
O -0.5 1.0 0.5
C 0.3 1.9 1.2
C 1.0 2.9 0.2
F 1.7 3.8 1.1
S 2.0 2.2 -1.0
H -0.3 -4.6 -0.4
H -0.5 -3.4 1.0
H -1.7 -3.5 -0.3
H -1.9 -1.1 -2.0
H -2.0 0.3 -0.9
H 2.4 1.1 -0.3
H 1.0 1.4 1.8
H -0.4 2.5 1.8
H 0.3 3.5 -0.3

Bond lengths, start to saddle to product (Å; atoms in order): C3–S10 1.87, 3.04, 4.00; N5–H16 1.02, 1.04, 2.62; S10–H16 2.88, 2.24, 1.34